Computed activation energies (gas phase, electronic energies; relative to separate molecules; closed-shell steps only; from a machine-learned potential)

CN/C(O)=C/F.OC1C=C1CF
1. CNC(=O)[C@H](F)[C@]1(CF)C[C@@H]1O; barrier 16.5 ± 0.8 kcal/mol
2. C/N=C(/O)[C@H](F)[C@@]1(CF)C[C@H]1O; barrier 20.2 ± 0.8 kcal/mol
3. CN/C(=C/F)O[C@H]1[C@H](O)[C@@H]1CF; barrier 49.3 ± 0.8 kcal/mol
4. CN(/C(O)=C/F)[C@H]1[C@H](O)[C@@H]1CF; barrier 70.4 ± 1.0 kcal/mol

BrC1CNSC1.P[SiH]1CC1
1. CC[Si@H](P)N1C[C@H](Br)CS1; barrier 23.3 ± 0.7 kcal/mol

C[C@H]1OC[C@@](C)(F)[C@@H](C)C1=O
1. C=C1CO[C@H](C)C(=O)[C@@H]1C.F; barrier 56.9 ± 0.8 kcal/mol
2. CC1=CO[C@H](C)C(=O)[C@@H]1C.F; barrier 58.7 ± 0.8 kcal/mol
3. CC1=C([O-])[C@H](C)[C@](C)(F)C[OH+]1; barrier 78.7 ± 0.8 kcal/mol
4. C=C(F)COC(C)C(=O)CC; barrier 84.8 ± 2.2 kcal/mol
5. C[C@H]1OC[C@@](C)(F)[C@H]1C.[C-]#[O+]; barrier 94.6 ± 2.1 kcal/mol